Lowest calculated barriers found (gas phase, no zero-point energy; reactants and products apart; closed-shell steps only; from a machine-learned potential)

**C=CC(CCl)C(C)C**
  C=CC(=C)C(C)C.Cl   Ea = 58 ± 1 kcal/mol   energy change 14 ± 1 kcal/mol
  C/C=C/CCl.C=CC   Ea = 60 ± 1 kcal/mol   energy change 23 ± 1 kcal/mol
  C=CCC(Cl)C(C)C   Ea = 66 ± 1 kcal/mol   energy change -2 ± 1 kcal/mol
  C=CC(Cl)CC(C)C   Ea = 75 ± 1 kcal/mol   energy change -1 ± 1 kcal/mol
  C[C@@H]1C[C@H](C)[C@H]1CCl   Ea = 99 ± 1 kcal/mol   energy change 0 ± 1 kcal/mol
  C[C@@H]1CCC[C@H]1CCl   Ea = 105 ± 1 kcal/mol   energy change -17 ± 1 kcal/mol
  C=C/C=C/Cl.CCC   Ea = 116 ± 1 kcal/mol   energy change 21 ± 1 kcal/mol

**CC(O)C(C)(N)N**
  CC(=N)C(C)O.N   Ea = 53 ± 1 kcal/mol   energy change 12 ± 1 kcal/mol
  C/C(N)=C(\C)O.N   Ea = 77 ± 1 kcal/mol   energy change 14 ± 1 kcal/mol
  C/C(N)=C(/C)O.N   Ea = 81 ± 1 kcal/mol   energy change 19 ± 1 kcal/mol
  CC(=N)N.CCO   Ea = 89 ± 1 kcal/mol   energy change 15 ± 1 kcal/mol
  C.CC(N)(N)C=O   Ea = 91 ± 1 kcal/mol   energy change 15 ± 1 kcal/mol
  CC(=O)C(C)(N)N.[H][H]   Ea = 95 ± 1 kcal/mol   energy change 25 ± 1 kcal/mol

**CSN1CCC1O**
  CSNCCC=O   Ea = 43 ± 1 kcal/mol   energy change -10 ± 1 kcal/mol
  CSN1C=CC1.O   Ea = 67 ± 1 kcal/mol   energy change 26 ± 1 kcal/mol
  C=C.CS/N=C\O   Ea = 69 ± 1 kcal/mol   energy change 9 ± 1 kcal/mol
  CCN(C=O)SC   Ea = 82 ± 1 kcal/mol   energy change -25 ± 1 kcal/mol

**C[C@@](N)(O)[C@](C)(Cl)CO**
  CC(=O)C(C)(Cl)CO.N   Ea = 42 ± 1 kcal/mol   energy change 10 ± 1 kcal/mol
  CC(=N)C(C)(Cl)CO.O   Ea = 56 ± 1 kcal/mol   energy change 13 ± 1 kcal/mol
  CC(Cl)CO.CC(N)=O   Ea = 69 ± 1 kcal/mol   energy change 1 ± 1 kcal/mol
  [CH2-][C@@]([NH3+])(O)[C@](C)(Cl)CO   Ea = 70 ± 1 kcal/mol   energy change 62 ± 1 kcal/mol
  CC(=N)O.CC(Cl)CO   Ea = 79 ± 1 kcal/mol   energy change 12 ± 1 kcal/mol
  C.CC(Cl)(CO)C(N)=O   Ea = 79 ± 1 kcal/mol   energy change -1 ± 1 kcal/mol
  C=O.C[C@H](Cl)[C@](C)(N)O   Ea = 86 ± 1 kcal/mol   energy change 23 ± 1 kcal/mol

**CCOC(C#N)(NC)NO**
  CCO.CN/C(C#N)=N/O   Ea = 48 ± 1 kcal/mol   energy change 5 ± 1 kcal/mol
  CCO/C(C#N)=N\O.CN   Ea = 60 ± 1 kcal/mol   energy change 14 ± 1 kcal/mol
  CCOC(=C=N)NC.N=O   Ea = 61 ± 1 kcal/mol   energy change 65 ± 1 kcal/mol
  CCOC1(NC)NOC1=N   Ea = 79 ± 1 kcal/mol   energy change 10 ± 1 kcal/mol

**C=CC(=C)NO.NC=C=O**
  C=CC(=N)CC(N)C(=O)O   Ea = 24 ± 1 kcal/mol   energy change -91 ± 1 kcal/mol
  C=C[C@@]1(NO)C[C@@H](N)C1=O   Ea = 43 ± 2 kcal/mol   energy change -25 ± 1 kcal/mol
  C=CC(CNC=C=O)NO   Ea = 50 ± 1 kcal/mol   energy change -12 ± 1 kcal/mol

**CC(=C=CCCl)ON**
  CC#CCCCl.N=O   Ea = 49 ± 1 kcal/mol   energy change 23 ± 2 kcal/mol

**COCC(C)CCF**
  C=CC(C)COC.F   Ea = 63 ± 1 kcal/mol   energy change 13 ± 1 kcal/mol
  C=C(C)CCF.CO   Ea = 73 ± 1 kcal/mol   energy change 16 ± 1 kcal/mol
  CC[C@@H](C)[C@H](F)OC   Ea = 87 ± 1 kcal/mol   energy change -9 ± 1 kcal/mol
  C.CC(C=O)CCF   Ea = 89 ± 2 kcal/mol   energy change -1 ± 1 kcal/mol
  C=O.CC(C)CCF   Ea = 91 ± 2 kcal/mol   energy change 9 ± 1 kcal/mol